Computed reactant, transition state and product (electronic energies, gas phase; machine-learned potential, ±0.5 kcal/mol)

N[C@]1(O)O[C@H]1O → N=C(O)C(O)O

Start (Å)
N -0.96 -0.41 -1.34
C -0.26 -0.22 -0.14
O -0.07 -1.42 0.52
O -0.56 0.86 0.74
C 0.73 0.82 0.08
O 1.84 0.60 0.84
H -1.18 0.47 -1.78
H -1.82 -0.92 -1.17
H -0.38 -1.29 1.42
H 0.88 1.64 -0.62
H 1.81 -0.32 1.12

Saddle point (Å), 21 kcal/mol above the start
N -1.19 -0.28 -0.96
C -0.09 -0.44 -0.28
O 0.29 -1.61 0.14
O -0.28 1.49 0.77
C 0.67 0.84 0.13
O 1.80 0.46 0.90
H -1.52 0.68 -0.96
H -1.86 -1.02 -1.12
H -0.39 -2.29 0.01
H 1.08 1.30 -0.79
H 1.51 0.67 1.80

Product (Å), -17 kcal/mol from the start
N -1.44 -0.47 -0.26
C -0.17 -0.52 -0.36
O 0.61 -1.55 -0.72
O -0.17 1.83 0.04
C 0.65 0.71 -0.03
O 1.35 0.50 1.17
H -1.08 1.49 0.05
H -1.90 -1.35 -0.46
H 0.06 -2.33 -0.88
H 1.42 0.86 -0.79
H 0.72 0.65 1.89

Bond lengths, start to saddle to product (Å; atoms in order): N1-H7 1.01, 1.01, 2.02; C2-O4 1.43, 2.21, 2.38; O4-H7 2.63, 2.28, 0.97


C/C=N\[C@](C)(F)[C@H](C)O → CC/N=C(\C)F.CC=O (loss of acetaldehyde)

Start (Å)
C 1.67 -1.74 -0.12
C 1.50 -0.52 -1.00
N 0.52 0.26 -1.19
C -0.76 0.15 -0.54
C -1.34 -1.24 -0.38
F -1.64 0.82 -1.39
C -0.77 0.95 0.77
C -0.43 2.41 0.57
O 0.08 0.35 1.73
H 2.73 -1.86 0.12
H 1.10 -1.67 0.80
H 1.36 -2.63 -0.67
H 2.38 -0.28 -1.60
H -1.18 -1.82 -1.28
H -2.41 -1.14 -0.22
H -0.91 -1.75 0.48
H -1.78 0.86 1.17
H -0.51 2.94 1.52
H 0.59 2.51 0.19
H -1.10 2.87 -0.15
H 0.96 0.70 1.59

Saddle point (Å), 50 kcal/mol above the start
C 1.56 -1.87 0.08
C 1.61 -0.43 -0.41
N 0.63 0.20 -1.10
C -0.65 0.07 -0.86
C -1.45 -1.16 -0.55
F -1.42 0.90 -1.62
C -0.52 1.07 0.96
C -0.60 2.51 0.56
O 0.53 0.64 1.56
H 2.56 -2.15 0.40
H 0.90 -2.00 0.92
H 1.27 -2.55 -0.72
H 2.59 -0.11 -0.75
H -1.52 -1.79 -1.44
H -2.46 -0.86 -0.26
H -1.01 -1.74 0.26
H -1.46 0.57 1.23
H -0.63 3.11 1.47
H 0.29 2.79 -0.00
H -1.49 2.72 -0.03
H 1.33 0.25 0.71

Product (Å), +7 kcal/mol from the start
C 1.60 -1.51 -0.08
C 1.42 -0.17 -0.78
N 0.12 0.26 -1.24
C -0.96 -0.35 -1.19
C -1.44 -1.68 -0.71
F -2.04 0.35 -1.64
C -0.83 1.34 1.48
C -0.05 2.59 1.21
O -0.39 0.37 2.06
H 2.64 -1.58 0.25
H 0.97 -1.59 0.80
H 1.42 -2.36 -0.74
H 2.08 -0.12 -1.65
H -2.12 -2.09 -1.45
H -1.99 -1.53 0.22
H -0.63 -2.37 -0.53
H -1.87 1.34 1.11
H -0.60 3.45 1.59
H 0.93 2.53 1.67
H 0.04 2.70 0.13
H 1.76 0.62 -0.11

Bond lengths, start to saddle to product (Å; atoms in order): C4-C7 1.54, 2.08, 3.17; O9-H21 0.96, 1.23, 3.07; C2-H21 2.92, 1.34, 1.09